Calculated reactions (electronic energies, gas phase; relative to separate molecules; closed-shell steps only; from a machine-learned potential)

**FCCC1(F)CCOC1**
1. F.FC/C=C1\CCOC1; activation energy 60 ± 1 kcal/mol
2. F.FCCC1=COCC1; activation energy 63 ± 1 kcal/mol
3. C=CC1(F)CCOC1.F; activation energy 65 ± 1 kcal/mol
4. C=CC(F)(CO)CCF; activation energy 80 ± 1 kcal/mol
5. FCC[C@@H]1COC[C@@H]1F; activation energy 85 ± 1 kcal/mol
6. OC[C@@]1(F)CC[C@@H](F)C1; activation energy 102 ± 2 kcal/mol

* * *

**BOCC(C)CC**
1. C[C@@H]1BOC[C@H]1C.[H][H]; activation energy 48 ± 1 kcal/mol
2. [BH3-]/[O+]=C/C(C)CC; activation energy 54 ± 1 kcal/mol
3. BO.C=C(C)CC; activation energy 70 ± 1 kcal/mol
4. BOC.C=CCC; activation energy 92 ± 2 kcal/mol
5. BOC(C)CCC; activation energy 96 ± 1 kcal/mol

* * *

**CC(C=O)CO.NC/C(O)=C\Cl**
1. C[C@@H](CO)[C@@H](O)[C@@H](Cl)C(=O)CN; activation energy 17 ± 1 kcal/mol

* * *

**COC/[O+]=C(/C)[SiH3]**
1. CC1OC[O+](C)[SiH2]1; activation energy 29 ± 1 kcal/mol
2. C=O.C=[O+]C(C)[SiH3]; activation energy 30 ± 1 kcal/mol
3. C=C([SiH3])OC[OH+]C; activation energy 35 ± 1 kcal/mol
4. C[OH+]COC(C)=[SiH2]; activation energy 53 ± 1 kcal/mol
5. C.[SiH3]C1=[O+]COC1; activation energy 62 ± 1 kcal/mol

* * *

**NCC(=O)C=C=NCO**
1. C=O.N#CCC(=O)CN; activation energy 30 ± 1 kcal/mol
2. N#C/C=C(/CN)OCO; activation energy 44 ± 1 kcal/mol
3. NC/C(O)=C/C1=NC1O; activation energy 47 ± 1 kcal/mol
4. C=O.N=C=CC(=O)CN; activation energy 52 ± 1 kcal/mol

* * *

**CC1(C)CCBO1**
1. BOC(C)(C)C=C; activation energy 65 ± 1 kcal/mol
2. C=C(C)CCBO; activation energy 66 ± 1 kcal/mol
3. C[BH-]1CCC(C)=[O+]1; activation energy 68 ± 1 kcal/mol
4. CC(C)=CCBO; activation energy 77 ± 1 kcal/mol
5. CCC1(C)CBO1; activation energy 81 ± 1 kcal/mol
6. C=C(C)OBCC; activation energy 112 ± 1 kcal/mol